Addition, calculated reaction energy (electronic energies, gas phase; relative to separate molecules; closed-shell steps only)

(reaction energy; kcal/mol)
CC(=O)Cc1ccccc1.Cl → CC(O)(Cl)Cc1ccccc1: -10.2 ± 0.8
CC(C)=O.Cl → CC(C)(O)Cl: -8.7 ± 0.3
C1=CCC=C1.O=CCO → OCC(O)C1C=CC=C1: -14.7 ± 0.4
CS.O=CCBr → CSC(O)CBr: -17.1 ± 0.4
C=CO.CC(=O)C1CCC1 → C=COC(C)(O)C1CCC1: -9.4 ± 0.4
O=CCF.c1c[nH]cn1 → OC(CF)n1ccnc1: -15.0 ± 0.6
O=CCC1CC1.c1ccoc1 → C1=COC(O/C=C/C2CC2)C1: 5.6 ± 0.4
C#[N+][O-].CC(=O)CCl → CC(=O)C(Cl)/C=N\O: -32.1 ± 0.6
Nc1ccccc1.O=CCCC(=O)O → NC1=CC=CCC1OC(=O)CCC=O: 16.3 ± 1.0
CC(=O)CN.c1cc[nH]c1 → CC(O)(CN)n1cccc1: -10.9 ± 0.7
C=COC.O=CC[SiH3] → COCCO/C=C\[SiH3]: -1.9 ± 0.6
N#Cc1ccc(CC=O)cc1.S → N#CC1(S)C=CC(CC=O)=CC1: 17.9 ± 0.8
O=CCO.Oc1ccccc1 → O=C(CO)C1C=CCC=C1O: 3.8 ± 0.5
C=CC(C)=O.C=CN(C)C → CC(=O)C(C)/C=C\N(C)C: -20.9 ± 0.7
COCC(C)=O.c1ccncc1 → CC(=O)COCC1C=CNC=C1: 5.0 ± 0.8